Computed reactions, easiest found (electronic energies, gas phase; products apart; closed-shell steps only; machine-learned potential)

**N#CC1=NC(F)(Cl)C1**

| product | barrier (kcal/mol) | reaction energy (kcal/mol) |
|---|---|---|
| C=C(C#N)/N=C(/F)Cl | 37.6 ± 0.6 | -8.1 ± 0.6 |
| N#CC1(Cl)CC(F)=N1 | 55.0 ± 0.6 | -0.9 ± 0.6 |
| N#CC1(F)CC(Cl)=N1 | 65.6 ± 0.6 | 0.1 ± 0.6 |
| F.N#CC1=CC(Cl)=N1 | 79.2 ± 0.6 | 44.6 ± 0.6 |

**O=C(Cc1cccs1)C1CCC1**

| product | barrier (kcal/mol) | reaction energy (kcal/mol) |
|---|---|---|
| C=CC/C=C(\O)Cc1cccs1 | 62.8 ± 2.2 | 6.7 ± 0.8 |
| O/C(=C/c1cccs1)C1CCC1 | 64.3 ± 0.8 | 8.5 ± 0.8 |
| C1=CCC1.O=CCc1cccs1 | 80.7 ± 0.8 | 35.8 ± 0.8 |

**COO/C=C\CCl**

| product | barrier (kcal/mol) | reaction energy (kcal/mol) |
|---|---|---|
| C=O.O=CCCCl | 14.6 ± 0.6 | -54.7 ± 0.5 |
| COC(C=O)CCl | 16.4 ± 2.1 | -62.3 ± 0.5 |
| C=CC(Cl)OOC | 41.5 ± 0.5 | -0.7 ± 0.5 |